Calculated reactions, lowest barriers found (gas phase, electronic energies; reactants and products apart; closed-shell steps only)

reaction, reaction energy, barrier (kcal/mol)
C=C1OSC1=C.CNCNC=O -> CNCN[C@@H]1C[C@]23O[S+]2[C-]3CO1 | 3.0 ± 0.9 | 40.5 ± 0.9
C=C1OSC1=C.CNCNC=O -> CNCN[C@@H]1C[C-]2[S+]3O[C@@]23CO1 | -2.7 ± 0.9 | 42.5 ± 0.8
C=C1OSC1=C.CNCNC=O -> CNCNC(=O)CC12O[S+]1[C-]2C | -31.3 ± 0.8 | 45.3 ± 0.9
C=C1OSC1=C.CNCNC=O -> C=C1SOC1(C)O/C=N\CNC | -2.7 ± 0.8 | 46.9 ± 0.8
C=C1OSC1=C.CNCNC=O -> CNCN(C=O)C[C-]1[S+]2OC12C | -23.6 ± 0.8 | 49.9 ± 0.8
COSC1CC1=O -> COCC(=O)C=S | -27.0 ± 0.5 | 40.5 ± 2.1
COSC1CC1=O -> COS[C]CC=O | 7.4 ± 0.5 | 57.4 ± 0.5
C[C@@H]([C@@H](C)N=O)[C@@H](F)ON -> C/C(=C/ON)C(C)N=O.F | 19.4 ± 0.7 | 54.7 ± 0.7
C[C@@H]([C@@H](C)N=O)[C@@H](F)ON -> C/C(=N/O)[C@H](C)[C@@H](F)ON | -18.1 ± 0.7 | 65.2 ± 0.7
C[C@@H]([C@@H](C)N=O)[C@@H](F)ON -> C/C(=C\F)C(C)N=O.NO | 25.8 ± 0.7 | 79.4 ± 0.7